Computed reactions and their energies (gas phase, no zero-point energy; reactants and products apart; ±3 kJ/mol)

NC1C([C][NH2:1])=[CH:2]1.O1ON1C(=[CH2:3])[NH2:4]>>NC1C(=C=[NH:1])[CH2:2]1.O1ON1C([CH3:3])=[NH:4]
broken N1-H5, N4-H6; formed C2-H6, H5-C3
ΔE -165 kJ/mol

---

C/[C:1](O)=[N:2]\CN.OCC1OC[NH:3]1>>C[C@:1](O)([NH:2]CN)[N:3]1CO[C@@H]1CO
broken N3-H4; formed C1-N3, N2-H4
ΔE -33 kJ/mol

C/[C:1](=N\CN)[OH:2].C1NC(C[OH:3])O1>>C/[C:1](=N\CN)[O:3]CC1NCO1.[OH2:2]
broken C1-O2, O3-H4; formed C1-O3, O2-H4
ΔE +5 kJ/mol

---

CC(=N)OC[O:1][CH:2](C)[NH2:3]>>CC(=N)OC[OH:1].C[CH:2]=[NH:3]
broken O1-C2, N3-H4; formed O1-H4
ΔE +49 kJ/mol

CC(=N)OC[O:1][CH:2](N)[CH3:3]>>CC(=N)OC[OH:1].N[CH:2]=[CH2:3]
broken O1-C2, C3-H4; formed O1-H4
ΔE +61 kJ/mol

CC(N)OC[O:3][C:1](C)=[NH:2]>>CC(N)OC[OH:3].C[C:1]#[N:2]
broken C1-O3, N2-H4; formed O3-H4
ΔE +35 kJ/mol

C[C:1](=N)[O:2][CH2:3][O:4][CH:5](C)N>>C[C:5](N)=[O:4].C[CH:1]=N.[O:2]=[CH2:3]
broken C1-O2, C3-O4, C5-H6; formed C1-H6
ΔE +79 kJ/mol

CC(N)OCOC([CH3:1])=[NH:2]>>CC(N)OCOC(=[CH2:1])[NH2:2]
broken C1-H3; formed N2-H3
ΔE +66 kJ/mol

CC(=N)OCO[CH:1]([CH3:2])[NH2:3]>>CC(=N)OCO[CH:1]=[CH2:2].[NH3:3]
broken C1-N3, C2-H4; formed N3-H4
ΔE +89 kJ/mol